[4+2] cycloaddition, calculated (gas phase, electronic energies; relative to separate molecules; machine-learned potential, ±0.8 kcal/mol)

(reaction energy, barrier; kcal/mol)
BC=C=CC=C.OC(CCl)N=S | B/C=C1\C=CCN(C(O)CCl)S1 | -62.6 | 2.1
BC(=C)C#CO.S=C1N2NC12Cl | BC1=C=C(O)S[C@]2(C1)N1N[C@]12Cl | -33.7 | 17.8
C=C(C)/N=C/C.C=NC1(O)CN1 | CC1=N[C@H](C)N([C@]2(O)CN2)CC1 | -35.9 | 20.9
C=C(F)C1=NC1.C=NSC=O | O=CSN1CCC(F)=C2CN21 | -1.1 | 30.2
C#C/C(C)=N/O.C/C=C(\Br)ON | CC1=C=C[C@](Br)(ON)[C@@H](C)N1O | -9.6 | 33.8
C=NC1=CC1.CSN(O)C=O | CSN(O)[C@H]1CN=C2C[C@@H]2O1 | -14.6 | 37.8